Calculated reaction energies (electronic energies, gas phase; products apart; ±0.6 kcal/mol)

product, reaction energy (kcal/mol)

**C=C(CCO)C(O)=S**
C=C(CCO)C(=O)S	-1.2
OCCC1=C(O)SC1	+15.4
C=C(C)C(O)=S.C=O	+17.8
O/C(S)=C1\CCOC1	+8.0
CC1(CCO)SC1=O	+4.3
OC(=S)C1CCOC1	-6.2